Lowest calculated barriers found (gas phase, electronic energies; reactants and products apart; closed-shell steps only; from a machine-learned potential)

{"reactant": "C#CCN(C)C.FC(F)=C=C=S", "reactions_ev": [{"product": "CN(C)C=C=CSC=C=C(F)F", "barrier": 1.1, "reaction_energy": -0.82, "error": 0.04, "type": "addition"}]}

{"reactant": "OC(O)(F)Cl", "reactions_ev": [{"product": "Cl.O=C(O)F", "barrier": 1.27, "reaction_energy": -0.27, "error": 0.02, "type": "loss of hydrogen chloride"}, {"product": "F.O=C(O)Cl", "barrier": 1.68, "reaction_energy": -0.11, "error": 0.02, "type": "loss of hydrogen fluoride"}, {"product": "O.O=C(F)Cl", "barrier": 2.0, "reaction_energy": 0.26, "error": 0.02, "type": "loss of water"}]}

{"reactant": "CC/C=C(C)/C(O)=C/CO", "reactions_ev": [{"product": "C=CC(=O)/C(C)=C/CC.O", "barrier": 1.36, "reaction_energy": 0.2, "error": 0.02, "type": "loss of water"}, {"product": "CC[C@H]1C(C)=C(O)[C@@H]1CO", "barrier": 2.01, "reaction_energy": 0.37, "error": 0.02, "type": "ring closure (ring of 4)"}]}

{"reactant": "C[C@@]1(F)CC[C@H](C=N)CC1", "reactions_ev": [{"product": "C=C1CCC(C=N)CC1.F", "barrier": 2.65, "reaction_energy": 0.85, "error": 0.03, "type": "loss of hydrogen fluoride"}, {"product": "C=CC(C)(F)CC/C=C\\N", "barrier": 2.67, "reaction_energy": 1.11, "error": 0.03}, {"product": "CC1=CCC(C=N)CC1.F", "barrier": 2.75, "reaction_energy": 0.74, "error": 0.03, "type": "loss of hydrogen fluoride"}]}

{"reactant": "CCC#CCc1ncc(C)o1", "reactions_ev": [{"product": "C=C=C/N=C(\\O)CC#CCC", "barrier": 3.63, "reaction_energy": 1.77, "error": 0.04}, {"product": "C=C1N=CC(C)(C#CCC)O1", "barrier": 3.67, "reaction_energy": 0.82, "error": 0.03, "type": "[1,5] shift of a group"}, {"product": "C=C1C=NC(CC#CCC)O1", "barrier": 4.05, "reaction_energy": 0.73, "error": 0.03, "type": "[1,5] hydrogen shift"}, {"product": "C#CCc1ncc(C)o1.C=C", "barrier": 4.91, "reaction_energy": 1.3, "error": 0.03, "type": "loss of ethylene"}]}

{"reactant": "Nc1nc[nH]c1O", "reactions_ev": [{"product": "NC1=NCN=C1O", "barrier": 2.03, "reaction_energy": -0.18, "error": 0.02, "type": "[1,5] hydrogen shift"}, {"product": "NC1=NC=NC1O", "barrier": 2.25, "reaction_energy": 0.24, "error": 0.02, "type": "[1,5] hydrogen shift"}, {"product": "N=c1[nH][cH-][nH+]c1O", "barrier": 2.94, "reaction_energy": 1.5, "error": 0.02, "type": "[1,3] hydrogen shift"}, {"product": "Nc1ncn[c-]1[OH2+]", "barrier": 3.12, "reaction_energy": 2.63, "error": 0.02, "type": "[1,3] hydrogen shift"}, {"product": "N/C=N\\C(N)=C=O", "barrier": 3.31, "reaction_energy": 1.37, "error": 0.02}, {"product": "NC1=NCNC1=O", "barrier": 3.95, "reaction_energy": -0.66, "error": 0.02, "type": "[1,5] hydrogen shift"}]}